Calculated reaction energies (electronic energies, gas phase; products apart; closed-shell steps only; machine-learned potential, ±0.6 kcal/mol)

CO[C@H]1NCC[C@@H]1N
→ C.N=CCC(N)C=O: energy change 10.1 kcal/mol  (loss of methane)
→ CCNC(C=N)OC: energy change 13.1 kcal/mol
→ C=N[C@H](OC)[C@H](C)N: energy change 12.6 kcal/mol
→ CO/C=N/CCCN: energy change 4.9 kcal/mol